Calculated barriers (gas phase, no zero-point energy; from a machine-learned potential, ±0.7 kcal/mol)

CC1(CO)BC1

| product | barrier (kcal/mol) |
|---|---|
| CC1(C=[OH+])[BH2-]C1 | 10.7 |

CN(C)C(S)NN

| product | barrier (kcal/mol) |
|---|---|
| C[NH+](C)C([S-])NN | 27.4 |
| CNC.NNC=S | 30.4 |
| C[NH+](C)[CH-]S.N=N | 67.0 |

BN(O)C(O)(CNC)N=C

| product | barrier (kcal/mol) |
|---|---|
| CNCC1(O)N(C)BN1O | 37.2 |
| B=NO.C/N=C(\O)CNC | 53.9 |
| BNO.C=NC(=O)CNC | 64.7 |
| BN(O)/C(=C\NC)N=C.O | 70.1 |
| CNCC1(O)NCBN1O | 80.1 |
| C=NC(O)(CNC)NBO | 89.2 |